Calculated relative energies of isomers, kcal/mol (gas phase, electronic energies; best shapes found; ±0.6 kcal/mol)

| isomer | energy |
|---|---|
| N=C/C=C(/F)C(=O)F | 0 |
| Nc1cc(F)c(F)o1 | 10 |
| NC=C=C(F)C(=O)F | 16 |
| NC#C/C(F)=C(\O)F | 40 |
| N=CC1=C(F)C1(O)F | 53 |
| O/C(F)=C(/F)C1=CN1 | 74 |

---

| isomer | energy |
|---|---|
| CBc1ccncc1 | 0 |
| BCc1ccncc1 | 13 |
| B1CC12C=CNC=C2 | 57 |
| C=C1CC=N[C@H]2B[C@@H]12 | 62 |
| BCC1=C=CN=CC1 | 89 |